Calculated reaction energies (electronic energies, gas phase; products apart; closed-shell steps only; from a machine-learned potential, ±0.6 kcal/mol)

Start: CC1=C(CCN)CC(C)C1
- C=C1C[C@H](C)C[C@H]1C.C=N: ΔE 26.9 kcal/mol
- C=CC1=C(C)CC(C)C1.N: ΔE 10.6 kcal/mol
- C=C1C[C@H](C)C[C@@H]1C.C=N: ΔE 26.4 kcal/mol
- C=N.CC1=C(C)CC(C)C1: ΔE 21.6 kcal/mol
- C=CC/C(C)=C(\C)CCN: ΔE 22.3 kcal/mol

---

Start: C=CC(C)(SC)SN
- C/C=C(\C)SN.C=S: ΔE 24.5 kcal/mol
- CSC1(C)CCNS1: ΔE -13.3 kcal/mol

---

Start: CC(=O)SB(N)C(C)C
- C=C=O.CC(C)B(N)S: ΔE 32.7 kcal/mol
- C=C(O)SB(N)C(C)C: ΔE 19.3 kcal/mol
- CC1(O)SB(N)C1(C)C: ΔE 12.1 kcal/mol

---

Start: O=C(Br)C1(Cl)CC=NC1=O
- O=C=NC1CC(Cl)=C(Br)O1: ΔE 10.0 kcal/mol
- Cl.O=C(Br)C1=CC=NC1=O: ΔE 17.5 kcal/mol
- O=C(Br)C1(Cl)C=CNC1=O: ΔE -5.4 kcal/mol
- [C-]#[N+]C(=O)C(C)(Cl)C(=O)Br: ΔE 24.4 kcal/mol

---

Start: CCOC(O)CCC#N
- CCO.N#CCCC=O: ΔE 15.1 kcal/mol
- CCOC1CCC(=N)O1: ΔE -3.7 kcal/mol
- C=C.N#CCCC(O)O: ΔE 17.7 kcal/mol
- CCOC(O)CC=C=N: ΔE 25.7 kcal/mol

---

Start: OC1(P)COCO1
- O=C(P)COCO: ΔE 2.0 kcal/mol
- OCOCC(O)=P: ΔE 8.4 kcal/mol
- O.P=C1COCO1: ΔE 12.2 kcal/mol
- O=C1COCO1.P: ΔE 0.4 kcal/mol
- COCOC(=O)P: ΔE -6.0 kcal/mol

---

Start: CC/C(=C/O)NO
- CCC(=N)C=O.O: ΔE -34.3 kcal/mol
- CC/C(=C/O)[N-][OH2+]: ΔE 45.8 kcal/mol
- C/C=C(/N)C=O.O: ΔE -34.6 kcal/mol
- CC/C(C=O)=N/O.[H][H]: ΔE 15.3 kcal/mol

---

Start: C/C(C#C[SiH3])=C(/O)CF
- CC(=C=C[SiH3])C(=O)CF: ΔE -2.4 kcal/mol
- C=C(O)C(=C)C#C[SiH3].F: ΔE 11.8 kcal/mol
- C/C(C1=C[SiH2]1)=C(/O)CF: ΔE 8.7 kcal/mol
- CC(=C=C[SiH3])/C(O)=C/F: ΔE 9.2 kcal/mol
- CC(=C=C[SiH3])/C(O)=C\F: ΔE 11.2 kcal/mol

---

Start: C=C/C(CN)=C(\N)Cl
- C/C=C(/CN)C(=N)Cl: ΔE -5.9 kcal/mol
- C=CC(=C=N)CN.Cl: ΔE 22.2 kcal/mol

---

Start: C=CNOCCCC
- CC=N.CCCC=O: ΔE -32.3 kcal/mol
- C/C=N/OCCCC: ΔE -13.8 kcal/mol
- [CH-]=C[NH2+]OCCCC: ΔE 66.7 kcal/mol

---

Start: ClC1=C(Cl)NCC1
- ClC1=CCN=C1Cl.[H][H]: ΔE 23.5 kcal/mol
- ClC1=C(Cl)[NH2+]C[CH-]1: ΔE 46.1 kcal/mol
- C=[NH+][C-](Cl)C(=C)Cl: ΔE 35.2 kcal/mol
- Cl[C@H]1N2CC[C@@]12Cl: ΔE 31.2 kcal/mol
- ClC1=C(Cl)N=CC1.[H][H]: ΔE 27.5 kcal/mol

---

Start: C=C=C1CC(S)C1
- C=CC(=C)CC=S: ΔE -19.4 kcal/mol
- C=C=C(C)CC=S: ΔE -6.7 kcal/mol
- C=C=C1C=CC1.S: ΔE 23.9 kcal/mol